Computed reactions and their energies (gas phase, electronic energies; reactants and products apart; closed-shell steps only; from a machine-learned potential)

# C=CC#N.OCCC=C=S
→ N#CC1C/C(=C\CCO)S1: reaction energy -27.9 ± 0.7 kcal/mol
→ C#C.N#CC(C=S)CCO: reaction energy +17.5 ± 0.7 kcal/mol

---

# CC#CC(C)OO
→ CC#CC(C)=O.O: reaction energy -58.9 ± 0.3 kcal/mol
→ CC1=CC(C)OO1: reaction energy -26.8 ± 0.3 kcal/mol

---

# C=C(C)C1=CC(=O)OC1=O.O=P(O)(O)O
→ C=C(C)[C@@H]1C(=O)OC(=O)[C@H]1OP(=O)(O)O: reaction energy -6.3 ± 1.1 kcal/mol
→ CC(C)=C1C(=O)OC(=O)C1OP(=O)(O)O: reaction energy -11.8 ± 1.1 kcal/mol
→ C=C(C)C1(OP(=O)(O)O)CC(=O)OC1=O: reaction energy -6.9 ± 1.1 kcal/mol

---

# NO.O=C1C=C(c2ccncc2)C(=O)O1
→ NOC1(O)C=C(c2ccncc2)C(=O)O1: reaction energy -8.5 ± 1.1 kcal/mol

---

# O=C1C=C(c2ccccc2)C(=O)O1.O=CO
→ O=CO[C@@H]1C(=O)OC(=O)[C@H]1c1ccccc1: reaction energy -3.5 ± 0.7 kcal/mol
→ O=C1OC(=O)[C@@H]2O[C@H](O)[C@@H]3C=CC=CC3=C12: reaction energy +26.4 ± 0.7 kcal/mol
→ O=C1OC(=O)C(C(=O)O)/C1=C1/C=CC=CC1: reaction energy +4.9 ± 0.7 kcal/mol

---

# CCO.CS(=O)C1=CC(=O)OC1=O
→ CCOC(=O)/C=C(\C(=O)O)S(C)=O: reaction energy -16.2 ± 0.9 kcal/mol
→ CCOC1(O)OC(=O)C=C1S(C)=O: reaction energy -8.4 ± 0.9 kcal/mol
→ C[S+](O)C1=C([O-])OC(=O)C1CCO: reaction energy -2.3 ± 0.9 kcal/mol
→ C=C(C(=O)OC(=O)OCC)S(C)=O: reaction energy -10.7 ± 0.9 kcal/mol
→ CCOC1(S(C)=O)C=C(O)OC1=O: reaction energy +4.9 ± 0.9 kcal/mol

---

# C=[N+](C)[O-].O=C1C=C(Cl)C(=O)O1
→ CN1C[C@@H]2C(=O)OC(=O)[C@]2(Cl)O1: reaction energy -29.2 ± 0.8 kcal/mol
→ CN1C[C@@]2(Cl)C(=O)OC(=O)[C@H]2O1: reaction energy -27.7 ± 0.8 kcal/mol
→ CN1COC2(C=C(Cl)C(=O)O2)O1: reaction energy -12.9 ± 0.9 kcal/mol
→ CN1CC=C(Cl)C(=O)O1.O=C=O: reaction energy -31.0 ± 0.8 kcal/mol

---

# C=CC(=C)C.O=C1C=C(S)C(=O)O1
→ CC1=CC[C@@H]2C(=O)OC(=O)[C@]2(S)C1: reaction energy -39.7 ± 0.9 kcal/mol
→ C=CC(C)(C)C1C(=O)OC(=O)C1=S: reaction energy -12.9 ± 0.9 kcal/mol
→ C=C(C)[C@@H](C)[C@H]1C(=O)OC(=O)C1=S: reaction energy -13.3 ± 0.9 kcal/mol
→ CC(C)=CCSC1=CC(=O)OC1=O: reaction energy -21.0 ± 0.9 kcal/mol
→ C=C[C@@H](C)C[C@H]1C(=O)OC(=O)C1=S: reaction energy -11.0 ± 0.9 kcal/mol
→ C=C=C(C)CC1(O)C=C(S)C(=O)O1: reaction energy +5.7 ± 0.9 kcal/mol
→ C=C[C@@]1(C)COC2=C[C@@]1(S)C(=O)O2: reaction energy +57.7 ± 0.9 kcal/mol

---

# N/C=C/C1SCCC1=O
→ [NH2+]=C/C=C1/SCCC1[O-]: reaction energy +37.4 ± 0.6 kcal/mol
→ NC/C=C\C(=O)CC=S: reaction energy +23.0 ± 0.6 kcal/mol
→ NC1CC2=C(CCS2)O1: reaction energy +3.0 ± 0.6 kcal/mol
→ N=C/C=C/C(=O)CCS: reaction energy +12.6 ± 0.7 kcal/mol
→ N=CCC1SCCC1=O: reaction energy -0.6 ± 0.6 kcal/mol
→ N=C[C@@H]1[C@@H]2SCC[C@]12O: reaction energy +21.6 ± 0.6 kcal/mol
→ N/C=C/C1SCC=C1O: reaction energy +10.5 ± 0.6 kcal/mol

---

# CC[C@@H]1N[C@@H]1C.FC1CC(=S)O1
→ CCC1C(C)[NH+]1C1([S-])CC(F)O1: reaction energy +0.2 ± 0.8 kcal/mol
→ CC[C@H]1[C@@H](C)N1C[C@@H](F)OC=S: reaction energy -16.5 ± 0.8 kcal/mol

---

# CC(=O)C1=CC(=O)OC1=O.NO
→ CC(=O)/C(=C/C(=O)O)C(=O)NO: reaction energy -15.1 ± 0.8 kcal/mol
→ CC(=O)C1=CC(=O)OC1(O)ON: reaction energy -9.3 ± 0.8 kcal/mol
→ CC(=O)C1=CC(O)(NO)OC1=O: reaction energy -8.1 ± 0.8 kcal/mol
→ CC(=O)[C@@H]1C(=O)OC(=O)[C@H]1ON: reaction energy -15.5 ± 0.8 kcal/mol

---

# C=COC.CC1=CC(=O)OC1=O
→ C=C1C(=O)OC(=O)[C@@H]1[C@H](C)OC: reaction energy -18.9 ± 0.5 kcal/mol
→ C=C1C(=O)OC(=O)C1CCOC: reaction energy -16.8 ± 0.5 kcal/mol
→ CO[C@@H]1C[C@]2(C)C=C(OC2=O)O1: reaction energy +44.7 ± 0.5 kcal/mol
→ CO[C@@H]1C[C@H]2C(=O)OC(=C2C)O1: reaction energy +46.2 ± 0.5 kcal/mol
→ CO[C@@H]1COC2=C[C@@]1(C)C(=O)O2: reaction energy +53.7 ± 0.5 kcal/mol
→ CO[C@@H]1COC2=C(C)[C@@H]1C(=O)O2: reaction energy +55.0 ± 0.5 kcal/mol